Lowest calculated barriers found (electronic energies, gas phase; closed-shell steps only)

C=CC[C@@H]1O[C@H]1CF

| product | reaction energy (kJ/mol) | barrier (kJ/mol) |
|---|---|---|
| C=CCCC(=O)CF | -98 ± 2 | 259 ± 9 |